Computed reactions, easiest found (gas phase, electronic energies; products apart)

From CC(C)(O)OOC(F)NBr
  CC(C)(O)OO/C=N\Br.F   Ea = 29.5 ± 0.7 kcal/mol, ΔE = 7.0 ± 0.7 kcal/mol
  CC(C)=O.OOC(F)NBr   Ea = 46.9 ± 0.7 kcal/mol, ΔE = 13.7 ± 0.7 kcal/mol
  CO[C@](C)(O)O[C@@H](F)NBr   Ea = 48.7 ± 0.8 kcal/mol, ΔE = -51.5 ± 0.7 kcal/mol
  CC(C)(O)OO.F/C=N\Br   Ea = 57.4 ± 0.7 kcal/mol, ΔE = 16.4 ± 0.7 kcal/mol


From N=C1[C@H]2C[C@@]12C(F)=S
  C=CC(=C=N)C(F)=S   Ea = 39.8 ± 0.6 kcal/mol, ΔE = -23.4 ± 0.6 kcal/mol
  C=C(C=C=N)C(F)=S   Ea = 40.4 ± 0.6 kcal/mol, ΔE = -22.3 ± 0.6 kcal/mol
  N=C1C=C/C1=C(/F)S   Ea = 43.4 ± 0.6 kcal/mol, ΔE = -10.0 ± 0.6 kcal/mol
  N=C1C=CC1C(F)=S   Ea = 52.5 ± 2.1 kcal/mol, ΔE = -19.8 ± 0.6 kcal/mol
  N=C=C1C/C1=C(\F)S   Ea = 53.4 ± 0.6 kcal/mol, ΔE = 15.8 ± 0.6 kcal/mol
  N#C[C@H]1C[C@@H]1C(F)=S   Ea = 59.2 ± 0.6 kcal/mol, ΔE = -39.4 ± 0.6 kcal/mol
  N=C1C(=C=S)CC1F   Ea = 65.2 ± 0.6 kcal/mol, ΔE = -15.7 ± 0.6 kcal/mol
  N#CC1(C(F)=S)CC1   Ea = 68.0 ± 0.6 kcal/mol, ΔE = -37.1 ± 0.6 kcal/mol


From C=C=C=NC(C)S
  C=CC#N.CC=S   Ea = 17.1 ± 0.5 kcal/mol, ΔE = -20.4 ± 0.5 kcal/mol
  C=CC#N.C=CS   Ea = 32.3 ± 0.5 kcal/mol, ΔE = -17.6 ± 0.5 kcal/mol


From C[Si@H](O)OC[C@@](C)([SiH3])CO
  C=C(C)CO[SiH](C)O.O[SiH3]   Ea = 37.1 ± 0.7 kcal/mol, ΔE = -11.0 ± 0.7 kcal/mol
  C.CC([SiH3])(CO)CO[SiH]=O   Ea = 68.3 ± 0.7 kcal/mol, ΔE = 43.7 ± 0.7 kcal/mol
  CC([SiH3])(C=O)CO.C[SiH2]O   Ea = 73.2 ± 0.7 kcal/mol, ΔE = 47.8 ± 0.7 kcal/mol
  C.C[C@@]1([SiH3])CO[Si@@H](O)[C@H]1O   Ea = 84.0 ± 0.7 kcal/mol, ΔE = 11.9 ± 0.7 kcal/mol


From O/C(CP)=N/OCCl
  O=C(CP)NOCCl   Ea = 40.4 ± 0.6 kcal/mol, ΔE = -1.1 ± 0.6 kcal/mol
  Cl.OC1=NOCPC1   Ea = 64.4 ± 0.6 kcal/mol, ΔE = 3.4 ± 0.6 kcal/mol
  OC1(NOCCl)CP1   Ea = 71.3 ± 0.6 kcal/mol, ΔE = 19.3 ± 0.6 kcal/mol
  CCl.O=N/C(O)=C\P   Ea = 78.7 ± 2.1 kcal/mol, ΔE = 32.5 ± 0.6 kcal/mol


From C=C(C)[C@H](S)[C@H](C)CN
  C[C@H](CN)[C@H]1SC1(C)C   Ea = 49.3 ± 0.6 kcal/mol, ΔE = -7.9 ± 0.6 kcal/mol
  C=C(C)C(S)C(=C)C.N   Ea = 73.9 ± 0.7 kcal/mol, ΔE = 12.0 ± 0.6 kcal/mol
  C=C(C)C(S)CC.C=N   Ea = 104.5 ± 0.6 kcal/mol, ΔE = 20.6 ± 0.6 kcal/mol